Computed reactions, easiest found (gas phase, no zero-point energy; relative to separate molecules; products apart, ions in contact; closed-shell steps only; ±0.5 kcal/mol)

Reactant: O=C(CS)N1CC1
Product: OC1(N2CC2)CS1
Barrier: 31 kcal/mol
Reaction energy: 17 kcal/mol

Reactant: O=C(CS)N1CC1
Product: SCC1=NCCO1
Barrier: 44 kcal/mol
Reaction energy: -16 kcal/mol

Reactant: O=C(CS)N1CC1
Product: O/C(=C/S)N1CC1
Barrier: 66 kcal/mol
Reaction energy: 18 kcal/mol

Reactant: O=C(CS)N1CC1
Product: C1=NC1.O=CCS
Barrier: 88 kcal/mol
Reaction energy: 43 kcal/mol

Reactant: O=C(CS)N1CC1
Product: C=S.O=CN1CC1
Barrier: 109 kcal/mol
Reaction energy: 32 kcal/mol

Reactant: C=C(C)NC(C)=O.N
Product: C=C(C)NC(C)(N)O
Barrier: 45 kcal/mol
Reaction energy: 5 kcal/mol

Reactant: C=C(C)NC(C)=O.N
Product: CC(=O)NC(C)(C)N
Barrier: 51 kcal/mol
Reaction energy: -19 kcal/mol

Reactant: C=C(C)NC(C)=O.N
Product: CC(=O)NC(C)CN
Barrier: 59 kcal/mol
Reaction energy: -14 kcal/mol

Reactant: CO/C=C/C=C/OC(C)=O
Product: CO[C@@H]1C=C[C@H]1OC(C)=O
Barrier: 35 kcal/mol
Reaction energy: 10 kcal/mol

Reactant: C/[S+]=C(/CCCl)OC(C)(C)C
Product: C/[S+]=C/OC(C)(C)C.C=CCl
Barrier: 65 kcal/mol
Reaction energy: 24 kcal/mol